Calculated reactions (electronic energies, gas phase; relative to separate molecules; closed-shell steps only; from a machine-learned potential)

C=C=C(N=C)[C@@H]1C[C@@H]1S
→ C=C/C(=C\CC=S)N=C: Ea = 0.80 ± 0.03 eV
→ C=C/C(=C/CC=S)N=C: Ea = 1.07 ± 0.03 eV
→ C=NC1=CCCSC1=C: Ea = 2.40 ± 0.03 eV
→ C=C=C(N=C)C(C)C=S: Ea = 2.58 ± 0.03 eV

* * *

CN/C(C=O)=C1\OCN[SiH2]O1
→ CN/C1=C/O[SiH2]NCOC1=O: Ea = 0.77 ± 0.03 eV
→ C=N.OC=C=C1OCN[SiH2]O1: Ea = 3.30 ± 0.03 eV

* * *

Br/C=C1/CCO1.CNC(=N)F
→ C/N=C(/F)NC1(CBr)CCO1: Ea = 1.79 ± 0.03 eV
→ CN(C(=N)F)C1(CBr)CCO1: Ea = 2.04 ± 0.03 eV

* * *

C[C@@]1(Cl)S[C@H]1N.O=C=COCO
→ C[C@@]1(Cl)S[C@H]1NC(=O)COCO: Ea = 1.33 ± 0.04 eV

* * *

CC1=C([SiH2]O)S1
→ CC(=C=S)[SiH2]O: Ea = 1.14 ± 0.09 eV
→ C=C=C(S)[SiH2]O: Ea = 2.00 ± 0.02 eV
→ CC(S)=C=[SiH]O: Ea = 2.07 ± 0.09 eV

* * *

C=C/C(CO)=C(\C)C(=C)C
→ C=CC1(CO)CC(C)=C1C: Ea = 1.68 ± 0.02 eV
→ C=C/C(=C\O)[C@@]1(C)C[C@@H]1C: Ea = 2.59 ± 0.09 eV
→ C=C(C)/C(C)=C1/CCOC1: Ea = 3.09 ± 0.02 eV
→ C=C[C@@H]1C(C)=C(C)C[C@@H]1O: Ea = 3.19 ± 0.02 eV
→ C=C1CC1(C)/C(=C/C)CO: Ea = 3.98 ± 0.02 eV

* * *

N[C@@H]1CC=N[C@@H](F)C1
→ F.NC1C=CN=CC1: Ea = 2.41 ± 0.02 eV
→ C=NC(F)CC(=C)N: Ea = 3.33 ± 0.02 eV
→ N[C@@H]1C=CN[C@@H](F)C1: Ea = 3.36 ± 0.03 eV
→ C=CNC(F)/C=C/N: Ea = 3.73 ± 0.02 eV
→ C/C=N\C(F)CC=N: Ea = 4.35 ± 0.02 eV
→ CC(F)/N=C\CC=N: Ea = 4.53 ± 0.02 eV

* * *

CP1C[C@@H]2CS[C@H]2[C@H]1S
→ CP1C[C@H](C=S)C[C@H]1S: Ea = 2.49 ± 0.09 eV